Retro-[2+2] cycloaddition, calculated reaction energy and barrier (gas phase, electronic energies; products apart; closed-shell steps only; machine-learned potential)

reaction energy, barrier in kcal/mol
O=C1SC(=S)C1[SiH3]>>O=C=C[SiH3].S=C=S  5.0 ± 0.5  36.4 ± 0.5
CC1OC(=O)P1>>CC=P.O=C=O  -10.3 ± 0.4  36.6 ± 0.4
ONC1(C(O)=S)NCO1>>C=O.N=C(NO)C(O)=S  -0.4 ± 0.6  38.2 ± 0.7
ONC1(C(O)=S)NCO1>>C=N.O=C(NO)C(O)=S  -10.6 ± 0.6  39.4 ± 0.7
C#CC1(C)OCN1C>>C#CC(C)=O.C=NC  -1.2 ± 0.6  41.8 ± 0.6
O=C1CC(F)(Cl)O1>>C=C(F)Cl.O=C=O  -7.6 ± 0.5  44.2 ± 0.5
O=C1C[C@H]([SiH3])[C@@H]1S>>C=C[SiH3].O=C=CS  26.7 ± 0.5  49.5 ± 0.5
CC(=C=O)[Si]1(C)COC1=O>>C=[Si](C)C(C)=C=O.O=C=O  3.2 ± 0.7  53.5 ± 2.1
CS[C@H]1C[C@H](C)O1>>C=CC.CSC=O  1.4 ± 0.5  58.5 ± 0.5
C=NC(CCC)C1COC1>>C=CC(CCC)N=C.C=O  9.8 ± 0.7  70.4 ± 0.7